Computed reactions, easiest found (gas phase, electronic energies; closed-shell steps only; machine-learned potential)

Start: C=C1OCOB1CC
  C=C1OC=[O+][BH-]1CC   barrier 62.8 ± 0.6 kcal/mol   ΔE = 24.3 ± 0.6 kcal/mol  (hydrogen shift)
  C#CB(CC)OCO   barrier 81.7 ± 0.6 kcal/mol   ΔE = 18.7 ± 0.6 kcal/mol
  CC[b-]1[o+]coc1C   barrier 84.5 ± 0.6 kcal/mol   ΔE = 16.9 ± 0.6 kcal/mol  ([1,4] hydrogen shift)
  C=[O+][B-]1(C(=C)O)CC1   barrier 85.3 ± 0.6 kcal/mol   ΔE = 66.4 ± 0.6 kcal/mol
  C=CB(CC)OC=O   barrier 95.2 ± 2.1 kcal/mol   ΔE = -3.9 ± 0.6 kcal/mol